Calculated relative energies of isomers, kJ/mol (gas phase, no zero-point energy; best shapes found)

isomer,energy
C=C1NCCC(F)C1=O,0
CC1=NCO/C1=C(\C)F,9 ± 3
C=NC(=C)C(=O)C(C)F,73 ± 3
C=NC(=C)/C(O)=C(/C)F,99 ± 3
C=[NH+]C(=C)/C([O-])=C(/C)F,263 ± 9

isomer,energy
NC1CC=C=C(Cl)C1=O,0
NC1=C(O)C(Cl)=C=CC1,16 ± 3
N[C@@H]1C=CC2=C(Cl)[C@]21O,104 ± 3

isomer,energy
CC[C@@H]1NC(=O)[C@H]1C,0
CC[C@@H]1N=C(O)[C@H]1C,66 ± 2
CCC1NC(O)=C1C,128 ± 2
C/C=C([O-])/[NH+]=C/CC,140 ± 2

isomer,energy
Cc1nc(=S)sn1C,0
CC(C)=NSSC#N,49 ± 9
CC(C)(N=S)N=C=S,121 ± 9